Addition, calculated (electronic energies, gas phase; relative to separate molecules; closed-shell steps only; machine-learned potential, ±3 kJ/mol)

reaction energy in kJ/mol
- Cl.ClC/C=C/C1CO1 → ClC[C@H](Cl)C[C@@H]1CO1: -77
- O=CO.S/C=C\CCl → OC(O)C(S)/C=C\Cl: 6
- CCO.ClC/C=C/C1CCC1 → CCOC(CCl)CC1CCC1: -69
- Cl.Fc1ccc(/C=C/CCl)cc1 → FC1=CC=C(/C=C/CCl)C(Cl)C1: 52
- C#C/C=C/CCl.C1=CCC=C1 → C=C(/C=C/CCl)C1C=CC=C1: -160
- C#N.OCC/C=C/CCl → N=COCC/C=C/CCl: -58
- CC#CPCN.CCC(=O)CC → CC#CP(CN)OC(CC)CC: -86
- Br.Fc1ccc(/C=C/CCl)cc1 → F[C@@]1(Br)C=C[C@@H](/C=C/CCl)C=C1: 72
- S/C=C/CCl.[N-]=[N+]=N → [N-]=[N+](N)C(C=S)CCl: 78
- C[C@]12CN[C@H]1O2.N#CN1C=CO1 → C[C@]12CN(C(=N)N3C=CO3)[C@H]1O2: -112
- N#CC=C1SS1.S=C=CS → S=C(CS)N=C=C=C1SS1: 26
- CS(=O)/C=C\CCl.c1cc[nH]c1 → CS(=O)CC(CCl)n1cccc1: -98
- C/C=C/CCl.c1ccoc1 → C[C@H](/C=C/Cl)[C@@H]1C=COC1: -19
- CC(=O)O.FC(F)(F)O/C=C/CCl → C[C@H](O)O[C@H](/C=C\Cl)OC(F)(F)F: 38
- N#Cc1ccc(/C=C\CCl)cc1.S → N#CC1=CC/C(=C/C(S)CCl)C=C1: 46